Isomers by computed energy, kcal/mol (gas phase, electronic energies; best shapes found; ±0.5 kcal/mol)

N=C1CCOCC1  0.0
CC1OCCC1=N  0.7
NC1(CC=O)CC1  13.6
N[C@]12CCO[C@H]1C2  18.4
C=C[C@]1(N)C[C@@H]1O  27.1
CCOC1CC1=N  43.5
NC1(CCO)C=C1  47.3

CC(C)C(O)C(=O)Cl  0.0
CC(C)/C(O)=C(\O)Cl  18.2
CC(C)[C@H]1O[C@]1(O)Cl  25.3